Isomers, calculated energies in kJ/mol (gas phase, electronic energies; best shapes found; ±2 kJ/mol)

CSC(=O)CO  0
COC(=S)CO  53
CS/C(O)=C\O  73
CSC1(O)CO1  123

---

O=C=N[SiH2]/N=C1\PS1  0
O=C1P=C(S)N2[SiH2]N12  255
O=C1PC(=S)N2[SiH2]N12  269
OC1=PC(=S)N2[SiH2]N12  276

---

CC(C)CC(=O)SC[Si](C)(C)C  0
CC(C)CC(=S)OC[Si](C)(C)C  74
CC(C)/C=C(\O)SC[Si](C)(C)C  87
CC(C)/C=C(/O)SC[Si](C)(C)C  89

---

COCC(=N)CC=O  0
C=C1CC(OC)ON1  125
C=C(CC=O)NOC  146
CO[C@H]1C[C@@H]2CN2O1  171